Computed activation energies (gas phase, no zero-point energy; relative to separate molecules; closed-shell steps only)

C[C@H]1CCN[C@@]2(C)PON12
→ CC1=[N+](P[O-])C(C)CCN1: barrier 126 ± 9 kJ/mol
→ CC1=PON1C(C)CCN: barrier 192 ± 3 kJ/mol

* * *

C=C1NOCO1.FC(=S)N1OC=C2ON=C21
→ FC(S)(CC1=NOCO1)N1OC=C2ON=C21: barrier 32 ± 5 kJ/mol  (addition)
→ FC(=S)N1OCC2(CC3=NOCO3)ON=C12: barrier 100 ± 5 kJ/mol  (addition)
→ FC(=S)N1O[C@H]2C3=C1N(C[C@@]21NOCO1)O3: barrier 117 ± 5 kJ/mol  ([4+2] cycloaddition)

* * *

C1=C2CC2CC1.O/C=C(/Cl)CO
→ O/C=C(/Cl)CO[C@H]1CC[C@H]2C[C@@H]21: barrier 301 ± 4 kJ/mol  (addition)

* * *

CC1(O)OC(O)=COC1=O
→ CC(=O)C(=O)OCC(=O)O: barrier 106 ± 2 kJ/mol
→ CC(O)(O)C(=O)OC=C=O: barrier 209 ± 2 kJ/mol
→ CC1(O)OC(=O)COC1=O: barrier 214 ± 2 kJ/mol  ([1,3] hydrogen shift)

* * *

C[C@H]1ONC[C@@]1(O)CF
→ CC(=O)C(O)(CN)CF: barrier 235 ± 9 kJ/mol
→ CC1ONC=C1CF.O: barrier 336 ± 3 kJ/mol  (loss of water)
→ CC1ONC/C1=C\F.O: barrier 339 ± 3 kJ/mol  (loss of water)
→ CCONCC(=O)CF: barrier 378 ± 3 kJ/mol

* * *

C=C(C)O[SiH3].CNc1ncoc1Br
→ CNC1=N[C@H]2C[C@](C)(O[SiH3])[C@]1(Br)O2: barrier 81 ± 4 kJ/mol  ([4+2] cycloaddition)